Computed reactions, easiest found (gas phase, no zero-point energy; products apart)

**F[C@@H]1[C@H]2OC[C@@]12Cl**

| product | barrier (eV) | reaction energy (eV) |
|---|---|---|
| F/C=C1/COC1Cl | 1.56 ± 0.02 | -0.77 ± 0.02 |

**C=C(O)N1CC1=C=C=O**

| product | barrier (eV) | reaction energy (eV) |
|---|---|---|
| C=C=O.O=C=CC1=NC1 | 0.87 ± 0.03 | -0.03 ± 0.03 |
| C=C1N=C(O)CC1=C=O | 1.07 ± 0.09 | -2.73 ± 0.03 |
| O=C=C=C1CN=C(O)C1 | 1.11 ± 0.03 | -2.04 ± 0.03 |